C#CCCBr with 6 partners: lowest calculated barriers found (electronic energies, gas phase; relative to separate molecules; machine-learned potential, ±0.6 kcal/mol)

barrier and reaction energy in kcal/mol
methyl vinyl ether → COCCC=C=CCBr   34.0   -21.7
N,N-dimethylvinylamine → CC(C=C=CCBr)N(C)C   33.8   -21.4
ethanol → C=C(CCBr)OCC   48.8   -35.7
isoprene → CC1=CCC=C(CCBr)C1   26.0   -59.5
hydrogen bromide → C=C(Br)CCBr   39.9   -32.4
nitrone → CN1CC=C(CCBr)O1   11.2   -48.5